Easiest reactions found, calculated (electronic energies, gas phase; reactants and products apart; closed-shell steps only)

CCC(C)(C)NPC

| product | reaction energy (kJ/mol) | barrier (kJ/mol) |
|---|---|---|
| C=C(C)CC.CPN | +74 ± 2 | 320 ± 2 |
| CC=C(C)C.CPN | +70 ± 2 | 329 ± 2 |
| CC.CPN=C(C)C | +64 ± 2 | 409 ± 2 |
| C.CC/C(C)=N\PC | +57 ± 2 | 413 ± 2 |
| CPNC(C)C(C)C | +7 ± 2 | 434 ± 3 |
| CCC(C)CNPC | +10 ± 2 | 440 ± 2 |

---

CC(=N)C1(O)OCCS1

| product | reaction energy (kJ/mol) | barrier (kJ/mol) |
|---|---|---|
| CC(=N)C(=O)OCCS | -14 ± 3 | 161 ± 3 |
| C/C(N)=C(\O)OCC=S | +124 ± 3 | 239 ± 3 |
| C=C(N)C1(O)OCCS1 | +29 ± 3 | 300 ± 3 |
| CC(=N)C(=O)SCCO | +1 ± 3 | 331 ± 3 |
| CC=N.O=C1OCCS1 | +17 ± 3 | 355 ± 3 |
| C=COC(O)(S)C(C)=N | +98 ± 3 | 357 ± 9 |

---

CN(C)C=S.ClC1CPN1

| product | reaction energy (kJ/mol) | barrier (kJ/mol) |
|---|---|---|
| CN(C)CSP1CC(Cl)N1 | -86 ± 3 | 115 ± 3 |
| CN(C)[C@H]1C[C@@H](Cl)NPS1 | -146 ± 3 | 228 ± 3 |
| CN(C)CSN1PCC1Cl | +19 ± 3 | 282 ± 3 |